Retro-[2+2] cycloaddition, calculated (gas phase, no zero-point energy; products apart; closed-shell steps only)

(barrier, reaction energy; eV)
Cl/C=C1\C2O[C]N12>>Cl/C=C1C=N\1.[C-]#[O+]  1.11 ± 0.09  -2.52 ± 0.02
CN1[C@H](F)O[C@@H]1P>>C/N=C/P.O=CF  1.71 ± 0.02  -0.20 ± 0.02
CC(=S)[C@@]1(F)C[C@@H](S)O1>>C=CS.CC(=S)C(=O)F  1.93 ± 0.03  0.17 ± 0.03
N=C(Cl)N1COC1>>C=NC(=N)Cl.C=O  2.08 ± 0.02  0.42 ± 0.02
C[C@@]1(OBr)OC[C@@]1(C)[C@@H](N)Cl>>C=C(C)C(N)Cl.CC(=O)OBr  2.51 ± 0.03  -0.29 ± 0.03
O=C[C@@]1(Cl)CC[C@]1(F)Cl>>C=C(Cl)C=O.C=C(F)Cl  3.23 ± 0.09  1.11 ± 0.03